[1,6] hydrogen shift, calculated barrier (gas phase, electronic energies; closed-shell steps only)

barrier in kJ/mol
N/C(=C/C(=O)C=S)NO | N=C(/C=C(\[O-])C=[SH+])NO | 257 ± 9
CC(=O)C#C/C(C)=N\F | C=C([O-])C#C/C(C)=[NH+]\F | 371 ± 3
CC=C=C(N)OC1=C(O)OC1 | C/C=C\C(=[NH2+])OC1=C([O-])OC1 | 34 ± 3
S=C1N=C(Br)[C]N1 | SC1=NC(Br)=C=N1 | 225 ± 9
CC(=O)[S+]=C=NCC(N)=O | CC(=[OH+])[S+]=C=N/C=C(\N)[O-] | 236 ± 3